Isomers, calculated energies in kJ/mol (gas phase, no zero-point energy; best shapes found; machine-learned potential)

isomer,energy
C=C(CN/C=C/C)C(=O)F,0
C=C[C@@H]1NC[C@]1(C)C(=O)F,27 ± 3
C=C/C=N/C/C(C)=C(\O)F,56 ± 3
C/C1=C(\F)OC/C=C\NC1,70 ± 3
C=CC(N=C)/C(C)=C(\O)F,83 ± 3
C/C1=C(/F)OC/C=C/NC1,214 ± 3

isomer,energy
CC/C(=C\C(=O)Br)NS,0
CC/C(CC(=O)Br)=N\S,4 ± 3
C/C=C(\C=C(/O)Br)NS,101 ± 3
O/C(Br)=C\C1(NS)CC1,151 ± 3
CCC(/C=C(\[O-])Br)[NH+]=S,155 ± 9
CCC(=C=C(O)Br)NS,170 ± 3

isomer,energy
CCOC(Cl)C=O,0
CCO/C(Cl)=C\O,31 ± 2
C/C=[O+]/[C-](Cl)CO,233 ± 2

isomer,energy
C[C@@H]1CN[C@H](C(=O)O)S1,0
C[C@@H]1CN[C@@H](C(=O)O)S1,1 ± 3
C=CCNC(S)C(=O)O,94 ± 3
C=CC[NH2+]C([S-])C(=O)O,160 ± 3
C=CCNC(S)=C(O)O,169 ± 3
C=CCN1C(S)C1(O)O,238 ± 3

isomer,energy
CC(N=N)S/C=C/N,0
CC(N=N)SCC=N,13 ± 2
CC1=NNNCCS1,14 ± 2
CC1NNNC=CS1,52 ± 2

isomer,energy
C/C=C1/C(=O)CC=C1C=C=O,0
C=CC(=C=C=O)C(=C=O)CC,138 ± 2
C=CC(=C=C=O)/C(C=O)=C/C,162 ± 2
C=Cc1c#coc(=O)c1CC,277 ± 2